Lowest calculated barriers found (gas phase, no zero-point energy; products apart; closed-shell steps only; ±0.5 kcal/mol)

reaction, reaction energy, barrier (kcal/mol)
Cln1cccc1 -> ClC1C=CC=N1 | -13 | 35
CC(C)(C)n1cccc1 -> CC(C)(C)C1C=CC=N1 | 11 | 61
CC(C)(C)n1cccc1 -> C=C(C)C.c1cc[nH]c1 | 21 | 81
CC(C)(C)n1cccc1 -> C.C=C(C)n1cccc1 | 20 | 115
Sn1cccc1 -> SC1C=CC=N1 | 3 | 42
Sn1cccc1 -> [S-][N+]1=CC=CC1 | 13 | 55
O=Cn1cccc1 -> O=CC1C=CC=N1 | 23 | 43
O=Cn1cccc1 -> [C-]#[O+].c1cc[nH]c1 | 7 | 80
O=Cn1cccc1 -> OC1C2=CC=CN21 | 62 | 90